Lowest calculated barriers found (electronic energies, gas phase; relative to separate molecules; products apart, ions in contact; closed-shell steps only)

# CO[BH-](C(=O)F)[NH+]1NCC1(C)O

| product | barrier (kJ/mol) | reaction energy (kJ/mol) |
|---|---|---|
| CO[BH-]1C(=O)OC2(C)CN[NH+]12.F | 85 ± 4 | 24 ± 4 |
| CO[BH-]1C(=O)N2CC(C)(O)[NH+]12.F | 159 ± 4 | 103 ± 4 |
| CO[BH-]1[NH+]2NCC2(C)OC1(O)F | 182 ± 4 | 24 ± 4 |
| CO[BH2-][N+]1(C(=O)F)NCC1(C)O | 425 ± 4 | 95 ± 4 |

# CN(C[SiH2]N)C(N)(F)Br

| product | barrier (kJ/mol) | reaction energy (kJ/mol) |
|---|---|---|
| CN(C[SiH2]N)C(=N)Br.F | 148 ± 3 | 38 ± 3 |
| C[NH+](C[SiH2]N)C(=N)F.[Br-] | 224 ± 3 | 115 ± 3 |
| C[NH+](C[SiH-]N)C(N)(F)Br | 275 ± 3 | 255 ± 3 |

# C/C(NO)=C(\C)SN

| product | barrier (kJ/mol) | reaction energy (kJ/mol) |
|---|---|---|
| CC(=N)[C-](C)[S+]=N.O | 118 ± 2 | -56 ± 2 |
| CC(=S)/C(C)=N/O.N | 118 ± 2 | -36 ± 2 |
| CC(=N)C(C)(O)SN | 171 ± 9 | -179 ± 2 |
| C=C(NO)C(C)=S.N | 237 ± 2 | 22 ± 2 |

# C=C(C)S/C(N)=C/C

| product | barrier (kJ/mol) | reaction energy (kJ/mol) |
|---|---|---|
| C/C=C(\[NH-])[S+]=C(C)C | 201 ± 2 | 175 ± 9 |
| CC(C)=S.CC=C=N | 213 ± 2 | 107 ± 2 |
| C=C=C.CCC(N)=S | 224 ± 2 | 92 ± 2 |
| C=C[C-](N)[S+]=C(C)C | 230 ± 3 | 142 ± 9 |
| C=C(C)C(C)C(N)=S | 262 ± 2 | -72 ± 2 |

# C=C(O)N=C=N.NOCCCl

| product | barrier (kJ/mol) | reaction energy (kJ/mol) |
|---|---|---|
| C/C(O)=N\C(=N)C(CCl)ON | 188 ± 3 | -157 ± 3 |
| C/C(O)=N\C(=N)C(Cl)CON | 191 ± 3 | -147 ± 3 |

# BO/C(C)=C(\C)C(C)CCN

| product | barrier (kJ/mol) | reaction energy (kJ/mol) |
|---|---|---|
| BO/C(C)=C(\C)C(C)C=C.N | 305 ± 3 | 58 ± 3 |
| BO.C=C=C(C)C(C)CCN | 319 ± 3 | 110 ± 3 |

# CCSNO/C(S)=C/Br

| product | barrier (kJ/mol) | reaction energy (kJ/mol) |
|---|---|---|
| CCSNO.S=C=CBr | 293 ± 3 | 93 ± 3 |

# BrC=C=C1CO1.C/N=C1/CC=N1

| product | barrier (kJ/mol) | reaction energy (kJ/mol) |
|---|---|---|
| C/N=C1/C[C@@H]2/C(=C\Br)[C@@]3(CO3)N12 | 75 ± 4 | -181 ± 4 |
| CNC1(C(Br)=C=C2CO2)CC=N1 | 210 ± 4 | -81 ± 4 |

# O=C=CC1NO1

| product | barrier (kJ/mol) | reaction energy (kJ/mol) |
|---|---|---|
| O=c1cc[nH]o1 | 146 ± 2 | -179 ± 2 |
| O=C=C/C=[NH+]/[O-] | 152 ± 2 | -30 ± 2 |
| O=C1O[C@@H]2N[C@H]12 | 168 ± 9 | -116 ± 2 |
| O=C=C/C=[NH+]\[O-] | 169 ± 2 | -51 ± 2 |
| NC(=O)C=C=O | 173 ± 9 | -309 ± 2 |
| O=c1cco[nH]1 | 189 ± 2 | -163 ± 2 |
| O=C=C=CNO | 242 ± 2 | -14 ± 2 |

# C/C=C(\F)OC#CNC

| product | barrier (kJ/mol) | reaction energy (kJ/mol) |
|---|---|---|
| CC/C(F)=[O+]\[C-]=C=NC | 224 ± 3 | 117 ± 3 |
| CC#CF.CNC=C=O | 244 ± 3 | 75 ± 3 |

# CC[C@@]1(Br)C[C@@H]2N[C@@]21C

| product | barrier (kJ/mol) | reaction energy (kJ/mol) |
|---|---|---|
| CC[C@@]12C[C@@H]1[NH+]=C2C.[Br-] | 144 ± 3 | 72 ± 3 |
| C=C1[C@@H](N)C[C@]1(Br)CC | 308 ± 3 | -28 ± 3 |
| C=C1N[C@H]1C[C@H](Br)CC | 441 ± 3 | 45 ± 3 |

# CC(=O)C(C)(F)C(C)=O

| product | barrier (kJ/mol) | reaction energy (kJ/mol) |
|---|---|---|
| CC(=O)O/C(C)=C(\C)F | 214 ± 3 | 9 ± 3 |
| C=C1O[C@@](C)(O)[C@@]1(C)F | 239 ± 3 | 85 ± 3 |
| C/C(O)=C(/C)F.C=C=O | 247 ± 3 | 164 ± 3 |
| C=C1O[C@@](C)(O)[C@]1(C)F | 250 ± 3 | 88 ± 3 |
| C=C(C(C)=O)C(C)=O.F | 286 ± 3 | 54 ± 3 |
| C=C(O)C(C)(F)C(C)=O | 295 ± 3 | 42 ± 3 |
| CC1(C)OC(=O)C1(C)F | 383 ± 3 | -6 ± 3 |